Calculated reactions (gas phase, electronic energies; relative to separate molecules; ±2 kJ/mol)

# N.N=CCCC(=O)O

| product | barrier (kJ/mol) |
|---|---|
| N=CCCC(N)=O.O | 196 |
| NC(N)CCC(=O)O | 234 |

* * *

# CC(=N)C(C)C.N

| product | barrier (kJ/mol) |
|---|---|
| CC(C)C(C)(N)N | 196 |
| C.CC(C)C(=N)N | 338 |
| CC(=N)N.CCC | 368 |